Calculated relative energies of isomers, kcal/mol (electronic energies, gas phase; best shapes found; from a machine-learned potential, ±0.5 kcal/mol)

C=N/C(Cl)=C/NN  0
C=NC(Cl)[C]NN  32
C=N/C(Cl)=[C-]/N[NH3+]  66